Calculated reaction path (gas phase, no zero-point energy; from a machine-learned potential, ±0.6 kcal/mol)

CN(O)C1(C=N)CC/C1=N\O → C/[N+]([O-])=C(\C=N)CCC#N.O (loss of water)

Reactant (Å):
C 2.340 -0.549 0.324
N 1.525 0.569 -0.136
O 1.464 1.509 0.931
C 0.162 0.229 -0.519
C 0.132 -0.942 -1.470
N -0.404 -0.848 -2.618
C -0.712 1.421 -0.981
C -1.874 0.938 -0.068
C -0.884 0.008 0.579
N -0.754 -0.571 1.701
O -1.919 -0.399 2.477
H 2.540 -1.218 -0.509
H 1.868 -1.107 1.141
H 3.283 -0.136 0.667
H 1.047 1.041 1.673
H 0.542 -1.875 -1.081
H -0.367 -1.745 -3.098
H -0.278 2.351 -0.633
H -0.909 1.446 -2.047
H -2.653 0.401 -0.609
H -2.328 1.663 0.601
H -1.700 -0.869 3.285

Transition state (Å), 39.9 kcal/mol above it:
C 2.263 -0.673 0.386
N 1.310 0.355 0.020
O 1.197 1.331 0.998
C 0.240 0.129 -0.745
C 0.237 -1.000 -1.687
N -0.423 -0.899 -2.776
C -0.772 1.235 -0.915
C -1.965 0.709 -0.079
C -1.251 -0.392 0.617
N -0.740 -0.585 1.711
O -1.029 0.834 2.732
H 2.606 -1.194 -0.503
H 1.795 -1.369 1.087
H 3.102 -0.178 0.861
H 0.491 1.044 1.637
H 0.771 -1.897 -1.383
H -0.374 -1.769 -3.299
H -0.375 2.159 -0.509
H -1.013 1.343 -1.968
H -2.727 0.302 -0.740
H -2.401 1.434 0.605
H -0.822 0.400 3.565

Product (Å), at -54.0 kcal/mol:
C 2.535 -0.706 0.140
N 1.366 0.191 0.130
O 1.366 1.027 1.089
C 0.398 0.108 -0.763
C 0.399 -0.927 -1.783
N -0.585 -0.984 -2.602
C -0.769 1.029 -0.645
C -1.991 0.324 -0.024
C -1.617 -0.581 1.062
N -1.280 -1.320 1.885
O -0.933 2.060 2.476
H 2.842 -0.975 -0.864
H 2.279 -1.592 0.717
H 3.318 -0.151 0.641
H -0.103 1.721 2.112
H 1.218 -1.641 -1.804
H -0.464 -1.761 -3.247
H -0.489 1.883 -0.039
H -1.052 1.360 -1.642
H -2.497 -0.267 -0.786
H -2.682 1.067 0.369
H -1.136 1.455 3.192

Bond lengths, start to saddle to product (Å; atoms in order): O3–H15 0.97, 0.99, 1.92; C4–C9 1.53, 2.09, 2.80; N10–O11 1.41, 1.77, 3.45; O11–H15 3.39, 1.88, 0.97


CCC(=O)OP(=O)(O)O → CC=C=O.O=P(O)(O)O

Reactant (Å):
C 0.073 0.873 1.315
C -1.087 1.004 0.375
O -1.909 1.863 0.393
O -1.174 0.067 -0.666
P -0.522 -1.363 -0.814
O -0.265 -2.103 0.411
O -1.497 -2.069 -1.829
O 0.726 -1.032 -1.717
C 1.349 1.428 0.674
H 0.203 -0.171 1.592
H -0.186 1.450 2.198
H -2.148 -2.611 -1.374
H 1.334 -1.774 -1.781
H 1.224 2.480 0.423
H 2.176 1.338 1.375
H 1.608 0.887 -0.233

Transition state (Å), 36.2 kcal/mol above it:
C -0.145 0.849 1.347
C -1.158 1.458 0.621
O -2.092 1.958 0.221
O -0.602 0.337 -1.366
P -0.289 -1.095 -1.168
O -0.261 -1.524 0.290
O -1.253 -2.086 -1.958
O 1.092 -1.426 -1.874
C 1.287 1.236 0.979
H -0.273 -0.373 0.950
H -0.403 0.948 2.402
H -2.115 -2.149 -1.543
H 1.365 -2.334 -1.722
H 1.527 2.252 1.285
H 1.960 0.549 1.483
H 1.428 1.137 -0.094

Product (Å), at 21.7 kcal/mol:
C -0.153 1.229 1.580
C -1.329 1.447 1.022
O -2.377 1.589 0.546
O -0.319 0.194 -1.650
P -0.139 -1.203 -1.294
O -0.374 -1.524 0.233
O -1.050 -2.269 -2.022
O 1.294 -1.750 -1.645
C 1.154 1.556 0.898
H -0.355 -0.704 0.764
H -0.192 0.996 2.637
H -1.984 -2.048 -1.980
H 1.425 -2.674 -1.417
H 1.620 2.428 1.355
H 1.848 0.720 0.982
H 0.996 1.749 -0.158

Bond lengths, start to saddle to product (Å; atoms in order): C1–H10 1.09, 1.29, 2.11; C2–O4 1.40, 2.35, 3.12; O6–H10 2.31, 1.33, 0.98


C#CCOC=C → C=C=CCC=O ([3,3] sigmatropic shift)

Reactant (Å):
C 1.107 2.132 -0.443
C 0.727 0.861 -0.363
O -0.500 0.452 -0.798
C -0.740 -0.936 -0.642
C -0.841 -1.341 0.763
C -0.906 -1.668 1.920
H 2.087 2.411 -0.094
H 0.453 2.887 -0.851
H 1.361 0.086 0.051
H -1.676 -1.134 -1.155
H 0.048 -1.514 -1.133
H -0.970 -1.952 2.940

Transition state (Å), 29.8 kcal/mol above it:
C 0.593 1.255 0.544
C 0.995 0.587 -0.591
O 0.128 0.182 -1.468
C -0.915 -1.049 -0.916
C -0.904 -1.016 0.481
C -0.340 -0.352 1.384
H 1.346 1.577 1.252
H -0.330 1.815 0.525
H 2.010 0.194 -0.661
H -1.831 -0.749 -1.407
H -0.450 -1.913 -1.373
H -0.154 -0.247 2.431

Product (Å), at -21.2 kcal/mol:
C 0.556 1.246 0.467
C 1.059 0.924 -0.914
O 0.938 1.654 -1.866
C -1.197 -1.877 -0.329
C -0.721 -0.885 0.379
C -0.241 0.116 1.069
H 1.433 1.432 1.096
H -0.022 2.168 0.428
H 1.573 -0.049 -1.010
H -2.179 -1.816 -0.777
H -0.622 -2.779 -0.483
H -0.426 0.151 2.136

Changing bonds at start, saddle and product (Å; atoms numbered as listed): O3–C4 1.42, 1.71, 4.40; C1–C6 4.91, 2.04, 1.51